Calculated relative energies of isomers, kJ/mol (gas phase, no zero-point energy; best shapes found)

C/N=C/CNC(=O)O  0
C=NCCNC(=O)O  6 ± 2
CN1CCNC(=O)O1  139 ± 2
CN(O)CCN=C=O  187 ± 2
CN1CCN=C(O)O1  194 ± 2
CN(CC=N)OC=O  241 ± 2

---

CCC1C=CN(/C=C/F)C1=O  0
CC/C(C=O)=C/C=N/C=C/F  103 ± 3
CCC1=C([O-])[N+](/C=C/F)=CC1  132 ± 3

---

NC1CCC=C1O[SiH3]  0
[SiH3]O[C@]12CCC[C@H]1N2  35 ± 2
C=C/C(O[SiH3])=C(\C)N  38 ± 2
CC/C=C(\C=N)O[SiH3]  43 ± 2

---

S=C=C1CC(Cl)NS1  0
S=C=C1SNC1CCl  89 ± 2
SC#CSN/C=C/Cl  124 ± 2
S=[NH+]C(C#C[S-])CCl  185 ± 9